Calculated reactions, lowest barriers found (gas phase, electronic energies; products apart; closed-shell steps only; from a machine-learned potential)

{"reactant": "CCC(C)NCN", "reactions_kcal_mol": [{"product": "C=N.CCC(C)N", "barrier": 55.5, "reaction_energy": 17.9, "error": 0.5}, {"product": "C=NC(C)CC.N", "barrier": 58.1, "reaction_energy": 10.4, "error": 0.5, "type": "loss of ammonia"}, {"product": "C/C=C/C.NCN", "barrier": 73.8, "reaction_energy": 16.6, "error": 0.5}, {"product": "C/C=N/CN.CC", "barrier": 103.0, "reaction_energy": 15.9, "error": 0.5, "type": "loss of ethane"}, {"product": "C/C=N\\CN.CC", "barrier": 104.9, "reaction_energy": 17.7, "error": 0.5, "type": "loss of ethane"}, {"product": "CC(C)CNCN", "barrier": 119.8, "reaction_energy": 0.3, "error": 0.6}]}

{"reactant": "CNC(=O)C(=S)Br", "reactions_kcal_mol": [{"product": "C/N=C(/O)C(=S)Br", "barrier": 49.5, "reaction_energy": 16.1, "error": 0.5, "type": "[1,3] hydrogen shift"}, {"product": "CN1C(=O)C1(S)Br", "barrier": 54.1, "reaction_energy": 35.2, "error": 0.5}, {"product": "CN=C=O.S[C]Br", "barrier": 64.8, "reaction_energy": 61.4, "error": 0.5}, {"product": "CN=C=O.S=CBr", "barrier": 78.7, "reaction_energy": 18.7, "error": 0.6}]}

{"reactant": "CC(C)OCBr", "reactions_kcal_mol": [{"product": "C=O.CC(C)Br", "barrier": 63.0, "reaction_energy": 12.7, "error": 0.5, "type": "loss of formaldehyde"}, {"product": "C=CC.OCBr", "barrier": 67.9, "reaction_energy": 20.0, "error": 0.4, "type": "loss of propene"}, {"product": "CBr.[CH2-]/[O+]=C/C", "barrier": 114.7, "reaction_energy": 78.5, "error": 0.7, "type": "loss of bromomethane"}]}

{"reactant": "CCOCC(C)C#CSC", "reactions_kcal_mol": [{"product": "CCOCC(C)C(C)=C=S", "barrier": 64.7, "reaction_energy": -13.8, "error": 2.1, "type": "[1,3] shift of a group"}, {"product": "C=C.CSC#CC(C)CO", "barrier": 73.2, "reaction_energy": 18.0, "error": 0.7, "type": "loss of ethylene"}, {"product": "C#CC(C)COCC.C=S", "barrier": 111.2, "reaction_energy": 29.3, "error": 2.1}]}

{"reactant": "C=C1CC(C)C=CCN1", "reactions_kcal_mol": [{"product": "C=C[C@H]1CC(=N)C[C@@H]1C", "barrier": 39.8, "reaction_energy": -9.3, "error": 0.6, "type": "[3,3] sigmatropic shift"}, {"product": "C=C[C@H]1CC(=N)C[C@H]1C", "barrier": 41.2, "reaction_energy": -7.6, "error": 0.6, "type": "[3,3] sigmatropic shift"}, {"product": "C=C/C=C\\CNC(=C)C", "barrier": 56.7, "reaction_energy": 13.7, "error": 0.7}, {"product": "CC1=NCC=CC(C)C1", "barrier": 60.5, "reaction_energy": -5.3, "error": 0.6, "type": "[1,3] hydrogen shift"}]}

{"reactant": "CN1OCCC1=C=C=C=N", "reactions_kcal_mol": [{"product": "C/N=C(\\C#CC#[NH+])CC[O-]", "barrier": 29.8, "reaction_energy": 28.6, "error": 2.2, "type": "ring opening"}, {"product": "C=NOCCC#CC=C=N", "barrier": 48.8, "reaction_energy": -3.2, "error": 0.7}, {"product": "C=NC(=C=C=C=N)CCO", "barrier": 55.7, "reaction_energy": -25.9, "error": 0.8}, {"product": "CN1OCCC1=C=C1C=N1", "barrier": 57.1, "reaction_energy": 20.4, "error": 0.8}, {"product": "C=CC(=C=C=C=N)N(C)O", "barrier": 80.1, "reaction_energy": 8.7, "error": 0.7}]}

{"reactant": "CCC(F)(CC)C(N)=C(C)C", "reactions_kcal_mol": [{"product": "C=C.CC/C(F)=C(\\N)C(C)C", "barrier": 64.1, "reaction_energy": 28.6, "error": 0.8, "type": "loss of ethylene"}, {"product": "CCC1(CC)CC(C)=C1N.F", "barrier": 79.5, "reaction_energy": 16.1, "error": 0.8, "type": "loss of hydrogen fluoride"}, {"product": "CCC(F)(CC)C1NC1(C)C", "barrier": 79.7, "reaction_energy": 9.8, "error": 0.8}, {"product": "C/C=C(/F)CC.CC(C)=CN", "barrier": 120.5, "reaction_energy": 22.8, "error": 0.8}]}

{"reactant": "C/C=N/C=N\\C", "reactions_kcal_mol": [{"product": "C=N/C=N\\CC", "barrier": 33.9, "reaction_energy": 4.5, "error": 0.4, "type": "[1,5] hydrogen shift"}]}